Lowest calculated barriers found (electronic energies, gas phase; reactants and products apart; closed-shell steps only)

Start: NC1=NC(N)OCC1
- C=C(N)/N=C/N.C=O: ΔE +34.3 ± 0.6 kcal/mol, barrier 39.8 ± 0.6 kcal/mol  (retro-[4+2] cycloaddition)
- N.NC1=CCOC=N1: ΔE +20.5 ± 0.6 kcal/mol, barrier 45.9 ± 0.6 kcal/mol  (loss of ammonia)
- N=C/N=C(/N)CCO: ΔE +6.1 ± 0.6 kcal/mol, barrier 47.6 ± 0.6 kcal/mol
- N=C1CCOC(N)N1: ΔE +0.8 ± 0.6 kcal/mol, barrier 49.8 ± 0.6 kcal/mol  ([1,3] hydrogen shift)
- N.N=C1CCOC=N1: ΔE +14.2 ± 0.6 kcal/mol, barrier 57.4 ± 0.6 kcal/mol  (loss of ammonia)
- N=COCCC(=N)N: ΔE +6.5 ± 0.6 kcal/mol, barrier 59.5 ± 0.6 kcal/mol
- NC1(N)CCOC=N1: ΔE +2.8 ± 0.6 kcal/mol, barrier 65.5 ± 0.6 kcal/mol  ([1,3] shift of a group)
- N/C=N/C(N)=C\CO: ΔE +14.2 ± 0.6 kcal/mol, barrier 66.1 ± 0.6 kcal/mol
- CCOC(N)N=C=N: ΔE +21.7 ± 0.6 kcal/mol, barrier 97.9 ± 0.6 kcal/mol

---

Start: C#CCC(F)Cc1cccs1
- C#C/C=C/Cc1cccs1.F: ΔE +13.4 ± 0.8 kcal/mol, barrier 61.8 ± 0.8 kcal/mol  (loss of hydrogen fluoride)
- C#C/C=C\Cc1cccs1.F: ΔE +12.9 ± 0.8 kcal/mol, barrier 62.8 ± 0.8 kcal/mol  (loss of hydrogen fluoride)
- C#CC/C=C/c1cccs1.F: ΔE +12.9 ± 0.8 kcal/mol, barrier 63.2 ± 0.8 kcal/mol  (loss of hydrogen fluoride)
- F[C@@H]1C=C=C[C@@]2(CC=CS2)C1: ΔE +30.5 ± 0.8 kcal/mol, barrier 74.1 ± 0.8 kcal/mol
- C#CCC(F)C=C=C/C=C\S: ΔE +50.7 ± 0.8 kcal/mol, barrier 99.0 ± 0.8 kcal/mol
- C#CCC(F)CC=C=CC=S: ΔE +47.9 ± 0.8 kcal/mol, barrier 103.9 ± 0.8 kcal/mol

---

Start: O=C(CB(O)O)O/N=C/c1ccccc1
- N#Cc1ccccc1.O=C(O)CB(O)O: ΔE -32.8 ± 1.1 kcal/mol, barrier 37.9 ± 1.1 kcal/mol

---

Start: C1OC2NN=C12.O=N/C(S)=C/F
- O=NC(=S)[C@@H](F)N1N[C@H]2OC[C@H]21: ΔE -39.3 ± 2.2 kcal/mol, barrier 8.1 ± 0.9 kcal/mol  (addition)

---

Start: C#CCC(F)CC(F)(F)F
- C#C/C=C\CC(F)(F)F.F: ΔE +10.9 ± 0.7 kcal/mol, barrier 62.7 ± 0.7 kcal/mol  (loss of hydrogen fluoride)
- C=C=C.F/C=C/C(F)(F)F: ΔE +29.5 ± 0.7 kcal/mol, barrier 62.8 ± 0.7 kcal/mol
- C#CC/C=C\C(F)(F)F.F: ΔE +19.0 ± 0.7 kcal/mol, barrier 64.9 ± 0.7 kcal/mol  (loss of hydrogen fluoride)
- C=C=C.F/C=C\C(F)(F)F: ΔE +31.8 ± 0.7 kcal/mol, barrier 65.4 ± 0.7 kcal/mol
- C#CCC(F)C=C(F)F.F: ΔE +31.7 ± 0.7 kcal/mol, barrier 74.5 ± 0.7 kcal/mol  (loss of hydrogen fluoride)
- C#CCC(F)C(F)(F)CF: ΔE +15.3 ± 0.7 kcal/mol, barrier 116.2 ± 0.8 kcal/mol

---

Start: C=NOC(=O)CC
- C#N.CCC(=O)O: ΔE -33.0 ± 0.5 kcal/mol, barrier 35.3 ± 0.5 kcal/mol  (loss of hydrogen cyanide)
- C=[NH+][O-].CC=C=O: ΔE +45.8 ± 0.5 kcal/mol, barrier 55.5 ± 0.5 kcal/mol
- CC=C=O.CN=O: ΔE +47.7 ± 0.5 kcal/mol, barrier 76.4 ± 0.5 kcal/mol
- C=NO/C(O)=C/C: ΔE +21.6 ± 0.5 kcal/mol, barrier 77.7 ± 0.5 kcal/mol  ([1,3] hydrogen shift)
- CCC(=O)OC=N: ΔE -35.4 ± 0.5 kcal/mol, barrier 81.6 ± 0.5 kcal/mol